Isomers, calculated energies in kcal/mol (gas phase, electronic energies; best shapes found; from a machine-learned potential, ±0.6 kcal/mol)

| isomer | energy |
|---|---|
| C/C=C(/C=O)NOC=O | 0.0 |
| C=CC1(C=O)NOCO1 | 21.8 |
| C=C[C@]12OCON1[C@@H]2O | 37.8 |